Calculated reaction energies (gas phase, no zero-point energy; products apart; closed-shell steps only; ±0.6 kcal/mol)

CCCC(S)CN
1. C=C(S)CCC.N; ΔE = 13 kcal/mol  (loss of ammonia)
2. CCCC=S.CN; ΔE = 25 kcal/mol  (loss of methylamine)
3. CC/C=C\CN.S; ΔE = 23 kcal/mol  (loss of hydrogen sulfide)
4. CCC.NCC=S; ΔE = 23 kcal/mol

* * *

C=CC(CN)CC(N)=O
1. C/C=C\CC(N)=O.C=N; ΔE = 23 kcal/mol
2. C/C=C/CC(N)=O.C=N; ΔE = 21 kcal/mol
3. C[C@H]1OC(=N)C[C@@H]1CN; ΔE = 1 kcal/mol
4. N=C1CC(CN)CCO1; ΔE = 5 kcal/mol
5. C[C@H]1NC[C@@H]1CC(N)=O; ΔE = 6 kcal/mol
6. NCC1CCNC(=O)C1; ΔE = -15 kcal/mol
7. C=CC(C)CN.N=C=O; ΔE = 16 kcal/mol  (loss of isocyanic acid)
8. C=CCCC(N)=O.C=N; ΔE = 23 kcal/mol